Computed reactions, easiest found (gas phase, no zero-point energy; relative to separate molecules; ±0.8 kcal/mol)

CC(O)CC=N.SC[Si]1(Cl)CO1
* C[C@H](CC=N)[OH+]C[Si@]([O-])(Cl)CS, reaction energy 9.3 kcal/mol, barrier 36.0 kcal/mol